Computed reactions, easiest found (gas phase, electronic energies; relative to separate molecules; products apart, ions in contact; closed-shell steps only)

Start: FC1CBCO1.O=C(Br)NP
- O=C(Br)[NH+](P)[BH-]1COC(F)C1: Ea = -0.06 ± 0.03 eV, ΔE = -0.13 ± 0.03 eV
- FC1CB(Br)CO1.O=CNP: Ea = 0.92 ± 0.04 eV, ΔE = -1.13 ± 0.03 eV
- O=C(COC(F)CBBr)NP: Ea = 1.39 ± 0.04 eV, ΔE = -1.21 ± 0.03 eV

* * *

Start: C=NC(N)(F)Cl
- C=NC(=N)F.Cl: Ea = 0.93 ± 0.02 eV, ΔE = 0.52 ± 0.02 eV
- C=NC(=N)Cl.F: Ea = 1.73 ± 0.02 eV, ΔE = 0.52 ± 0.02 eV
- N/C(Cl)=N/CF: Ea = 1.98 ± 0.02 eV, ΔE = -0.30 ± 0.02 eV
- N=C(F)NCCl: Ea = 2.33 ± 0.02 eV, ΔE = -0.55 ± 0.02 eV
- NC1(F)CN1Cl: Ea = 2.88 ± 0.02 eV, ΔE = 1.67 ± 0.02 eV

* * *

Start: C/C=C(\CS)C(C)CCl
- CC[C@]1([C@@H](C)CCl)CS1: Ea = 2.37 ± 0.03 eV, ΔE = -0.13 ± 0.03 eV
- C=CC(=C)C(C)CCl.S: Ea = 2.37 ± 0.03 eV, ΔE = 0.83 ± 0.03 eV
- C=C(C)/C(=C/C)CS.Cl: Ea = 2.65 ± 0.03 eV, ΔE = 0.61 ± 0.03 eV
- C/C=C(\CS)C(Cl)CC: Ea = 3.06 ± 0.03 eV, ΔE = -0.09 ± 0.03 eV
- C/C=C/C(C)CCl.C=S: Ea = 3.47 ± 0.03 eV, ΔE = 1.17 ± 0.03 eV
- C/C=C(\C=S)C(C)CCl.[H][H]: Ea = 3.80 ± 0.03 eV, ΔE = 1.32 ± 0.03 eV

* * *

Start: CC(Br)OCO.N#CC=C1CC1
- CC(Br)OCOC(=N)C=C1CC1: Ea = 2.27 ± 0.04 eV, ΔE = -0.41 ± 0.04 eV
- CC(Br)(OCO)C1(C=C=N)CC1: Ea = 3.48 ± 0.09 eV, ΔE = -0.34 ± 0.04 eV

* * *

Start: COC1=NCOC1
- CN1COCC1=O: Ea = 2.72 ± 0.02 eV, ΔE = -0.67 ± 0.02 eV
- C=NC(C=O)OC: Ea = 2.97 ± 0.02 eV, ΔE = 0.83 ± 0.02 eV
- C=N/C(=C\O)OC: Ea = 3.80 ± 0.02 eV, ΔE = 0.80 ± 0.02 eV

* * *

Start: OC1=C(CBr)OSC1
- Br.C=C1OSCC1=O: Ea = 0.92 ± 0.03 eV, ΔE = 0.25 ± 0.03 eV
- O=C(CBr)C1(O)CS1: Ea = 1.33 ± 0.09 eV, ΔE = -0.72 ± 0.02 eV

* * *

Start: C=C(Cl)CO/C=N/C
- C=C(Cl)CN(C)C=O: Ea = 1.54 ± 0.03 eV, ΔE = -0.77 ± 0.02 eV
- C#CCO/C=N/C.Cl: Ea = 3.29 ± 0.03 eV, ΔE = 1.43 ± 0.02 eV
- C=C=CO/C=N/C.Cl: Ea = 3.39 ± 0.02 eV, ΔE = 1.45 ± 0.03 eV
- C=N[C@H]1C[C@H](Cl)CO1: Ea = 3.79 ± 0.03 eV, ΔE = -0.39 ± 0.02 eV

* * *

Start: CNOC(C)O.O=C1NNN1
- C=[NH2+].CC(O)O.[O-]C1=NNN1: Ea = 2.64 ± 0.03 eV, ΔE = -0.77 ± 0.03 eV